Lowest calculated barriers found (gas phase, electronic energies; products apart, ions in contact)

COC[OH+]Cc1ccncc1
1. C[OH+]COCc1ccncc1; ΔE = -5 ± 1 kcal/mol, activation energy 21 ± 1 kcal/mol  ([1,3] hydrogen shift)
2. C=O.C[OH+]Cc1ccncc1; ΔE = -6 ± 1 kcal/mol, activation energy 59 ± 1 kcal/mol  (loss of formaldehyde)
3. C1=NCC=C2C[OH+]COCC12; ΔE = 10 ± 1 kcal/mol, activation energy 76 ± 1 kcal/mol

C=C(C)/N=C(\C)CC(Cl)C=S
1. C=C(C)NC1(C)CC(Cl)=CS1; ΔE = -12 ± 1 kcal/mol, activation energy 25 ± 1 kcal/mol
2. C=C(CC(Cl)C=S)N=C(C)C; ΔE = 0 ± 1 kcal/mol, activation energy 41 ± 1 kcal/mol  ([1,5] hydrogen shift)
3. CC1=N[C@](C)(C[C@@H](Cl)C=S)C1; ΔE = 4 ± 1 kcal/mol, activation energy 44 ± 1 kcal/mol  (ring closure (ring of 4))
4. C=C(C)/N=C(C)/C=C/C=S.Cl; ΔE = 11 ± 1 kcal/mol, activation energy 57 ± 1 kcal/mol  (loss of hydrogen chloride)
5. C=C(C)NC(=C)C.S=C=CCl; ΔE = 36 ± 1 kcal/mol, activation energy 67 ± 2 kcal/mol
6. C=C(C)/N=C(\C)CC=C=S.Cl; ΔE = 19 ± 1 kcal/mol, activation energy 68 ± 1 kcal/mol  (loss of hydrogen chloride)
7. C.C=C=NC(=C)CC(Cl)C=S; ΔE = 33 ± 1 kcal/mol, activation energy 88 ± 1 kcal/mol  (loss of methane)

C=NC(=C)C(C)(N)C(=O)F
1. C=NC(=C)C(C)=N.F.[C-]#[O+]; ΔE = 21 ± 1 kcal/mol, activation energy 45 ± 1 kcal/mol
2. C=C=NCO/C(F)=C(\C)N; ΔE = 34 ± 1 kcal/mol, activation energy 49 ± 1 kcal/mol  ([3,3] sigmatropic shift)
3. C=C=NC.CC(=N)C(=O)F; ΔE = 24 ± 1 kcal/mol, activation energy 60 ± 1 kcal/mol
4. C=C1N=C[C@](O)(F)[C@@]1(C)N; ΔE = -7 ± 1 kcal/mol, activation energy 80 ± 1 kcal/mol
5. C[C@]1(N)C2=NCO[C@]1(F)C2; ΔE = 61 ± 1 kcal/mol, activation energy 82 ± 1 kcal/mol

CC1=C(C(O)C=S)CNC1
1. C=C1CNC[C@]12[C@@H](O)[C@@H]2S; ΔE = 13 ± 1 kcal/mol, activation energy 32 ± 1 kcal/mol
2. C[C@]12CNC=C1[C@@H](O)CS2; ΔE = -15 ± 1 kcal/mol, activation energy 40 ± 1 kcal/mol
3. C[C@]12CNC=C1[C@H](O)[C@H]2S; ΔE = 16 ± 1 kcal/mol, activation energy 50 ± 1 kcal/mol
4. C[C@H]1C=[NH+]C[C@@]12[C@@H](O)[C@@H]2[S-]; ΔE = 40 ± 1 kcal/mol, activation energy 63 ± 1 kcal/mol
5. C[C@H]1C=[NH+]C[C@]12[C@@H](O)[C@@H]2[S-]; ΔE = 44 ± 1 kcal/mol, activation energy 69 ± 1 kcal/mol
6. C=C1CNC/C1=C/C=S.O; ΔE = 11 ± 1 kcal/mol, activation energy 72 ± 1 kcal/mol  (loss of water)
7. C[C@]12C[NH+]=C[C@H]1[C@@H](O)[C@@H]2[S-]; ΔE = 33 ± 1 kcal/mol, activation energy 73 ± 1 kcal/mol